Lowest calculated barriers found (gas phase, no zero-point energy; relative to separate molecules; products in contact)

reactant: CC1(N=S)N=N1.O=C(Br)CNO
product: CC1(NSN(O)CC(=O)Br)N=N1
reaction energy: -113 ± 9 kJ/mol
barrier: 91 ± 9 kJ/mol

reactant: CC1(N=S)N=N1.O=C(Br)CNO
product: CC1(N[S-])N=N1.O=C(Br)/C=[NH+]\O
reaction energy: 16 ± 9 kJ/mol
barrier: 107 ± 9 kJ/mol

---

reactant: C=N/N=C(/N)Cl.CC1(C#N)CP1
product: CC(C)(C#N)P1CN1/N=C(/N)Cl
reaction energy: -81 ± 4 kJ/mol
barrier: 166 ± 4 kJ/mol

reactant: C=N/N=C(/N)Cl.CC1(C#N)CP1
product: C=N/N=C(\Cl)NC(=N)C1(C)CP1
reaction energy: -42 ± 4 kJ/mol
barrier: 220 ± 4 kJ/mol